Loss of formaldehyde, calculated reaction energy (gas phase, electronic energies; products apart, ions in contact; closed-shell steps only)

reaction energy in kJ/mol
[O-][N+]#CCO → C=O.[C-]#[N+]O: 143 ± 2
COC1C=C1/C=C(\C)O → C/C(O)=C\C1=CC1.C=O: 63 ± 2
CC(N)(C=C=O)CO → C/C(N)=C\C=O.C=O: 39 ± 2
CCCC(C)=C=NOC → C=O.CCCC(C)C#N: -197 ± 3
CO[C@](N)(CN)[C@@H](C)CCO → C=O.COC(N)(CN)C(C)C: 81 ± 3
C=C(COC=O)C(C)C → C=C(C=O)C(C)C.C=O: 113 ± 2
C=NC(/C=C\F)(CO)N=C → C=NC(=CCF)N=C.C=O: 65 ± 3
C=C1OCCCC1OC → C=O.CC1=CCCCO1: 23 ± 2
C/C=[NH+]/COC → C=O.C=[NH+]CC: 36 ± 2
CCC1=NC(CO)=NC1 → C=O.[C-]#[N+]CC(=N)CC: 198 ± 3
N=C(Cl)C(=C=S)CO → C=O.N=C(Cl)C=C=S: 87 ± 2
COC=C=NCCN → C#CNCCN.C=O: 74 ± 2
N[C@H]1CC(O)=N[C@H]1CO → C=O.N[C@@H]1C=N[C@@H](O)C1: 137 ± 3